Lowest calculated barriers found (electronic energies, gas phase; relative to separate molecules; products apart, ions in contact; from a machine-learned potential)

C=C=C1[C@H]2C(=N)[C@@H]12
- C=C=C=CC=C=N: reaction energy -1.13 ± 0.02 eV; Ea = 1.59 ± 0.02 eV
- C=C=C1CC1C#N: reaction energy -1.67 ± 0.02 eV; Ea = 2.74 ± 0.02 eV
- C=C=C1C2=C(N)C12: reaction energy +0.79 ± 0.02 eV; Ea = 3.41 ± 0.02 eV

OCC1(F)CC(Br)=C(F)S1
- F.OCc1cc(Br)c(F)s1: reaction energy 0.00 ± 0.03 eV; Ea = 1.96 ± 0.03 eV
- F.O/C=C1\CC(Br)=C(F)S1: reaction energy +0.55 ± 0.03 eV; Ea = 2.57 ± 0.03 eV
- OC1(F)CSC(F)=C(Br)C1: reaction energy -0.48 ± 0.03 eV; Ea = 3.10 ± 0.03 eV
- F[C@@H]1S[C@@]2(F)CO[C@]1(Br)C2: reaction energy -0.16 ± 0.03 eV; Ea = 3.27 ± 0.03 eV
- OC/C(F)=C\C(Br)C(F)=S: reaction energy +0.54 ± 0.03 eV; Ea = 3.27 ± 0.03 eV
- OCC(F)/C=C(/Br)C(F)=S: reaction energy +0.67 ± 0.03 eV; Ea = 3.27 ± 0.03 eV

FC1=NCN=N1.S/N=N/C1CC1
- Fc1nc[nH]n1.S=NNC1CC1: reaction energy -1.01 ± 0.04 eV; Ea = 0.47 ± 0.04 eV
- FC1=[N+]=NCN1.[S-]/N=N/C1CC1: reaction energy +1.21 ± 0.09 eV; Ea = 1.49 ± 0.09 eV